[1,4] hydrogen shift: 10 computed examples (gas phase, electronic energies; closed-shell steps only; from a machine-learned potential)

(barrier, reaction energy; kJ/mol)
- CCN1C(=O)CC/C1=C\N → CC[N+]1=C(CN)CC=C1[O-]: 366 ± 3, 142 ± 3
- C=C(S)C(C)(NNC)OCCl → CN[N-]C(C)(OCCl)C(C)=[SH+]: 245 ± 9, 157 ± 9
- C=C(NN)SC → CS/C(C)=[NH+]\[NH-]: 281 ± 2, 39 ± 2
- NCC(=S)C(=O)SN → N=[S+]C(=O)C([S-])CN: 266 ± 9, 199 ± 9
- COC(OC)C(=S)CF → COC([OH+]C)/C([S-])=C\F: 250 ± 3, 239 ± 3
- N/C=C(/C=O)NC(=O)N1CC1 → [NH2+]=CC(=C/O)/N=C(\[O-])N1CC1: 106 ± 3, 97 ± 3
- C=C1C(Cl)N1C → [CH2-][N+]1=C(C)C1Cl: 233 ± 2, 111 ± 2
- C#CN1CC1Br → C=[C-][N+]1=CC1Br: 330 ± 2, 165 ± 2
- C=CO[Si@H](C)[C@@H](C)OC → C/C=[O+]\[Si-](C)C(C)OC: 241 ± 3, 209 ± 9
- C=CN(CC)C(C=O)SC → C/C=[N+](CC)\C(=C/[O-])SC: 155 ± 3, 17 ± 3